Loss of hydrogen fluoride, calculated reaction energy and barrier (electronic energies, gas phase; products apart; closed-shell steps only; ±0.7 kcal/mol)

reaction energy, barrier in kcal/mol
COC(N)(F)CO>>CO/C(N)=C/O.F  21.6  34.5
CC1(F)CCON1>>CC1=CCON1.F  18.5  43.5
CNC(C)(F)/C(Cl)=C/OCS>>C=C(NC)/C(Cl)=C/OCS.F  15.8  44.9
CN(CCN)C(F)(Cl)C=N>>CN(CCN)C(Cl)=C=N.F  26.4  48.7
O=C=C1CC[C@H](F)[C@H]1C=O>>F.O=C=C1CCC=C1C=O  5.9  58.1
CC/C=C(/CC)C(F)=S>>C/C=C/C(=C=S)CC.F  16.9  59.5
CC(C)C(CF)CN(C)N>>C=C(CN(C)N)C(C)C.F  10.1  61.9
O=C(O)C(C(=O)O)C(F)F>>F.O=C(O)C(=CF)C(=O)O  19.9  65.0
F[C@H](Cl)[C@H]1CC=N1>>Cl/C=C1\CC=N1.F  13.9  69.6
O=C(O)C(C(=O)O)C(F)(F)F>>F.O=C(O)C(C(=O)O)=C(F)F  27.1  70.4